Ring opening: 6 computed examples (gas phase, electronic energies)

(reaction energy; kJ/mol)
ClCSC1=CNO1 → N=CC(=O)SCCl: -277 ± 2
CC1=NOC1=O → CC(=C=O)N=O: +63 ± 2
N#CC1=CCC1N → C=C/C(C#N)=C/N: -76 ± 2
O=C1NOC1=C=S → N=C([O-])C(=O)C#[S+]: +18 ± 9
CC1=CC=COC1NO → CC(/C=C\C=O)=C/NO: +45 ± 3
C#CC1C=CC1(C)C → C#C/C=C/C=C(C)C: -63 ± 2